Calculated reactions (gas phase, electronic energies; reactants and products apart; closed-shell steps only)

reactant: c1coc(C[SiH2:1][CH:2]2[CH2:3][CH2:4]2)c1
product: c1coc(C[SiH2:1][CH2:3][CH:2]=[CH2:4])c1
bonds: broken Si1-C2, C3-C4; formed Si1-C3
barrier: 61.4 ± 2.1 kcal/mol
reaction energy: -5.5 ± 0.7 kcal/mol

reactant: c1coc(C[SiH2:1][CH:2]2C[CH2:3]2)c1
product: c1coc(C/[SiH:1]=[CH:2]\C[CH3:3])c1
bonds: broken Si1-H4, C2-C3; formed C3-H4
barrier: 72.0 ± 2.1 kcal/mol
reaction energy: 15.0 ± 0.7 kcal/mol

reactant: c1c[cH:3]o[c:2]1C[SiH2]C1C[CH2:1]1
product: C1=C[C@@H:3]2O[C@@H:2]1C[SiH2][C@@H]1C[C@@H:1]12
bonds: broken C1-H4; formed C1-C3, C2-H4
barrier: 84.0 ± 0.7 kcal/mol
reaction energy: 40.7 ± 0.7 kcal/mol

reactant: c1c[c:2]([CH2:1][SiH2]C2CC2)[o:3]c1
product: C(/C=C\[OH:3])=[C:2]=[CH:1][SiH2]C1CC1
bonds: broken C1-H4, C2-O3; formed O3-H4
barrier: 84.7 ± 0.7 kcal/mol
reaction energy: 34.2 ± 0.8 kcal/mol

reactant: c1co[c:3]([CH2:2][SiH2:1]C2CC2)c1
product: c1co[c:3]([SiH:1](C2CC2)[CH3:2])c1
bonds: broken Si1-H4, C2-C3; formed Si1-C3, C2-H4
barrier: 101.9 ± 0.7 kcal/mol
reaction energy: -9.5 ± 0.7 kcal/mol

reactant: O=C1C=[C:1](C#[C:2]F)[C:3]12OC[CH2:4]2
product: O=C(C=[C:1]=C=[CH:2]F)[C:3]1=[CH:4]CO1
bonds: broken C1-C3, C4-H5; formed C2-H5
barrier: 46.0 ± 0.8 kcal/mol
reaction energy: -2.0 ± 0.8 kcal/mol

reactant: O=C1C=C(C#CF)[C:1]12[CH2:2][CH2:3][O:4]2
product: O=C1C=C(C#CF)[C:1]1=[O:4].[CH2:2]=[CH2:3]
bonds: broken C1-C2, C3-O4
barrier: 58.9 ± 0.8 kcal/mol
reaction energy: 5.8 ± 0.8 kcal/mol

reactant: O=C1C=[C:1](C#[C:2]F)[C:3]12C[CH2:4][O:5]2
product: O=C1C=[C:1]=C=[C:2](F)[CH2:4]C[C:3]1=[O:5]
bonds: broken C1-C3, C4-O5; formed C2-C4
barrier: 77.7 ± 0.8 kcal/mol
reaction energy: -40.4 ± 0.8 kcal/mol

reactant: O=C1[CH:1]=[C:2](C#CF)[C:3]12C[CH2:4][O:5]2
product: O=C1[C@H:1]2[C@@H:2](C#CF)[C@@:3]12C[CH:4]=[O:5]
bonds: broken C3-O5, C4-H6; formed C1-C3, C2-H6
barrier: 88.2 ± 0.9 kcal/mol
reaction energy: 7.8 ± 0.8 kcal/mol

reactant: O=C1C=C(C#CF)[C:1]12[CH2:2]C[O:3]2
product: O=C1C=C(C#CF)/[C:1]1=[CH:2]/C[OH:3]
bonds: broken C1-O3, C2-H4; formed O3-H4
barrier: 89.7 ± 0.8 kcal/mol
reaction energy: -8.6 ± 0.8 kcal/mol

reactant: O=C1C2(OC[CH2:3]2)[C:2](C#CF)=[CH:1]1
product: O=C1[C@]23OC[C@H:3]2[C@:2]3(C#CF)[CH2:1]1
bonds: broken C3-H4; formed C1-H4, C2-C3
barrier: 93.0 ± 0.8 kcal/mol
reaction energy: 18.4 ± 0.8 kcal/mol

reactant: COc1cc[c:1]([SiH2]C[SH:3])[cH:2]c1
product: COC1=C[C@@H:2]2[C@@H:1](C=C1)[SiH2]C[S:3]2
bonds: broken S3-H4; formed C1-H4, C2-S3
barrier: 64.5 ± 0.8 kcal/mol
reaction energy: 19.9 ± 0.8 kcal/mol

reactant: COc1ccc([SiH2:1][CH2:2][SH:3])cc1
product: COc1ccc([SiH3:1])cc1.[CH2:2]=[S:3]
bonds: broken Si1-C2, S3-H4; formed Si1-H4
barrier: 72.2 ± 0.8 kcal/mol
reaction energy: 36.1 ± 0.8 kcal/mol

reactant: SC[SiH2]c1cc[c:1]([O:2][CH3:3])cc1
product: SC[SiH2]c1cc[cH:1]cc1.[O:2]=[CH2:3]
bonds: broken C1-O2, C3-H4; formed C1-H4
barrier: 107.9 ± 0.8 kcal/mol
reaction energy: 13.9 ± 0.8 kcal/mol

reactant: C#C[C:1]1([F:2])C[NH:3]1
product: C#C[C:1]1=[N:3]C1.[FH:2]
bonds: broken C1-F2, N3-H4; formed F2-H4
barrier: 57.8 ± 0.4 kcal/mol
reaction energy: 17.9 ± 0.4 kcal/mol

reactant: C#C[C:1]1([F:2])[CH2:3][NH:4]1
product: C#C[C:1]([CH2:3][F:2])=[NH:4]
bonds: broken C1-F2, C3-N4; formed F2-C3
barrier: 67.7 ± 0.5 kcal/mol
reaction energy: -16.6 ± 0.4 kcal/mol

reactant: C(#[CH:1])[C:2]1([F:3])CN1
product: C(=[CH:1][F:3])=[C:2]1CN1
bonds: broken C2-F3; formed C1-F3
barrier: 69.7 ± 0.4 kcal/mol
reaction energy: 12.1 ± 0.4 kcal/mol

reactant: FC1([C:2]#[CH:1])C[NH:3]1
product: FC12C[N:3]1[C:2]2=[CH2:1]
bonds: broken N3-H4; formed C1-H4, C2-N3
barrier: 87.4 ± 0.4 kcal/mol
reaction energy: 10.2 ± 0.4 kcal/mol

reactant: C1CC([SiH2:1][CH2:2]CC[OH:3])C1
product: C1CC([SiH2:1][O:3]CC[CH3:2])C1
bonds: broken Si1-C2, O3-H4; formed Si1-O3, C2-H4
barrier: 59.4 ± 0.6 kcal/mol
reaction energy: -25.1 ± 0.6 kcal/mol

reactant: C1CC([SiH2]C[CH2:1][CH2:2][OH:3])C1
product: C1CC([SiH2]C[CH:1]=[CH2:2])C1.[OH2:3]
bonds: broken C1-H4, C2-O3; formed O3-H4
barrier: 71.4 ± 0.6 kcal/mol
reaction energy: 10.5 ± 0.6 kcal/mol

reactant: C1C[CH:2]([SiH2:1]CC[CH2:3][OH:4])C1
product: C1C[CH:2]([CH2:3]CC[SiH2:1][OH:4])C1
bonds: broken Si1-C2, C3-O4; formed Si1-O4, C2-C3
barrier: 86.0 ± 2.1 kcal/mol
reaction energy: -36.3 ± 0.6 kcal/mol

reactant: O[CH2:3][CH2:2][CH2:1][SiH2]C1CCC1
product: C1CC([SiH2][CH:1]=[CH2:2])C1.O[CH3:3]
bonds: broken C1-H4, C2-C3; formed C3-H4
barrier: 86.4 ± 0.6 kcal/mol
reaction energy: 26.1 ± 0.6 kcal/mol

reactant: C1CC([SiH2]C[CH2:1][CH2:2][OH:3])C1
product: C1CC([SiH2]C[CH3:1])C1.[CH2:2]=[O:3]
bonds: broken C1-C2, O3-H4; formed C1-H4
barrier: 93.8 ± 0.6 kcal/mol
reaction energy: 18.6 ± 0.6 kcal/mol

reactant: C1OP[CH:2]=[CH:1]1.CCOC[NH:3]S
product: CCOC[N:3](S)[CH:1]1COP[CH2:2]1
bonds: broken N3-H4; formed C1-N3, C2-H4
barrier: 53.5 ± 0.8 kcal/mol
reaction energy: -17.0 ± 0.8 kcal/mol

reactant: C1OP[CH:2]=[CH:1]1.CCOC[NH:3]S
product: CCOC[N:3](S)[CH:2]1POC[CH2:1]1
bonds: broken N3-H4; formed C1-H4, C2-N3
barrier: 60.3 ± 0.8 kcal/mol
reaction energy: -19.6 ± 0.8 kcal/mol

reactant: c1csc(C[SiH2:1]C[NH2:2])c1
product: c1csc(C[SiH-:1]C[NH3+:2])c1
bonds: broken Si1-H3; formed N2-H3
barrier: 59.0 ± 0.6 kcal/mol
reaction energy: 42.8 ± 0.6 kcal/mol

reactant: c1csc(C[SiH2:1][CH2:2][NH2:3])c1
product: c1csc(C[SiH:1]([CH3:2])[NH2:3])c1
bonds: broken Si1-H4, C2-N3; formed Si1-N3, C2-H4
barrier: 73.6 ± 0.6 kcal/mol
reaction energy: -36.2 ± 0.6 kcal/mol

reactant: c1csc([CH2:2][SiH2:1][CH2:3][NH2:4])c1
product: c1csc([CH2:2][CH2:3][SiH2:1][NH2:4])c1
bonds: broken Si1-C2, C3-N4; formed Si1-N4, C2-C3
barrier: 73.7 ± 0.7 kcal/mol
reaction energy: -23.3 ± 0.6 kcal/mol

reactant: NC[SiH2:1][CH2:2]c1cc[cH:3]s1
product: NC[SiH2:1][CH:3]1C=CC(=[CH2:2])S1
bonds: broken Si1-C2; formed Si1-C3
barrier: 79.4 ± 0.7 kcal/mol
reaction energy: 16.4 ± 0.6 kcal/mol

reactant: NC[SiH2][CH2:1][c:2]1ccc[s:3]1
product: NC[SiH2][CH:1]=[C:2]=C/C=C\[SH:3]
bonds: broken C1-H4, C2-S3; formed S3-H4
barrier: 95.0 ± 0.7 kcal/mol
reaction energy: 46.7 ± 0.7 kcal/mol

reactant: NC[SiH2][CH2:1]c1cc[cH:2]s1
product: NC[SiH2]/[CH:1]=C1/C=C[CH2:2]S1
bonds: broken C1-H3; formed C2-H3
barrier: 98.2 ± 0.7 kcal/mol
reaction energy: 14.1 ± 0.6 kcal/mol

reactant: NCC[NH:3]CN.c1n[cH:2]c([OH:1])o1
product: C1=N[CH2:2]C(=[O:1])O1.NCC[NH:3]CN
bonds: broken O1-H4, N3-H5; formed C2-H5, H4-N3
barrier: 5.6 ± 0.8 kcal/mol
reaction energy: -12.6 ± 0.8 kcal/mol

reactant: NCNCC[NH2:3].O[c:1]1ocn[cH:2]1
product: NCNCC[NH:3][C:1]1(O)OC=N[CH2:2]1
bonds: broken N3-H4; formed C1-N3, C2-H4
barrier: 52.4 ± 0.9 kcal/mol
reaction energy: -17.9 ± 0.8 kcal/mol